Calculated reaction energies (electronic energies, gas phase; products apart; ±2 kJ/mol)

From C=C(C)SCC(CCC)N=O

| product | reaction energy (kJ/mol) | kind |
|---|---|---|
| CCCC1=NOC(C)(C)SC1 | -117 |  |
| C=C1CONC(CCC)CS1 | -29 |  |
| C=C=C.CCCC(CS)N=O | 160 |  |

* * *

From C=CNC(O)(F)CC

| product | reaction energy (kJ/mol) | kind |
|---|---|---|
| C=C/N=C(\O)CC.F | 44 | loss of hydrogen fluoride |
| C=CN.CCC(=O)F | 23 |  |
| CC=N.CCC(=O)F | 10 |  |
| C=C/N=C(/F)CC.O | 73 | loss of water |
| C=C/N=C(\F)CC.O | 62 | loss of water |
| C/C=N/C(O)(F)CC | -17 | [1,3] hydrogen shift |